Calculated reactions (gas phase, no zero-point energy; relative to separate molecules; ±4 kJ/mol)

product, barrier (kJ/mol)

# CC(=O)CC(=O)OP(=O)(O)O.S
CC(=O)CC(=O)OP(O)(O)(O)S	115
CC(O)(S)CC(=O)OP(=O)(O)O	161
CC(=O)CC(O)(S)OP(=O)(O)O	170
CC(=O)CC(=O)S.O=P(O)(O)O	176